Calculated relative energies of isomers, kcal/mol (electronic energies, gas phase; best shapes found)

BOCS/C=C\CO < C=[O+][BH2-]C(C=S)CO < B[C@@H](CO)[C@@H]1OCS1
0.0, 29.4 ± 0.6, 39.2 ± 0.6

C=CC(N)C=C=N < C=CC(N)C#CN < C[C@@H]1C(=C=N)[C@H]1N < C=C/C(N)=C\[C]N < N[C][C@@]12C[C@H]1[C@H]2N < C=CC([NH3+])C#C[NH-]
0.0, 12.5 ± 0.5, 13.2 ± 0.5, 14.8 ± 0.5, 40.6 ± 0.5, 53.1 ± 0.5

CC1(F)C=C(O)OC1 < CC(F)(C=C=O)CO < CC1(F)CO/C1=C/O < CC(F)(C#CO)CO
0.0, 8.9 ± 0.6, 31.8 ± 0.6, 41.7 ± 0.6

N=CCF < FC1CN1 < C/C=N/F < C=CNF
0.0, 13.7 ± 0.3, 31.7 ± 0.3, 46.9 ± 0.3

CC1COC(C)(C)C1=C=O < C=C(C)/C(C=O)=C(\C)CO < C=C(C)C(=C=O)C(C)CO
0.0, 9.4 ± 0.4, 9.6 ± 0.4

C/C=C/C(N)(F)C(C)=O < CC(/C=C(/N)F)CC=O < C/C=C/[C@@](N)(F)[C@H]1CO1 < C/C=C/C([NH3+])(F)[C-]1CO1
0.0, 7.0 ± 0.6, 24.3 ± 0.6, 98.1 ± 0.6